Calculated relative energies of isomers, kJ/mol (gas phase, no zero-point energy; best shapes found; machine-learned potential, ±3 kJ/mol)

isomer,energy
CC(C)C(=N)C(C)CO,0
C/C(CO)=C(/N)C(C)C,30
CC(C)[C@]1(N)C[C@H]1CO,54
CC(C)[C@H](N)[C@@]1(C)CO1,71

isomer,energy
C=C1NP2=C(C)C=2C1=O,0
C=C1NP=C=C(C)C1=O,12
CC#CP1CC(=C=O)N1,83
C=C=C=PCC(N)=C=O,123
CC1=C=P2=[NH+]C(=C1[O-])C2,164

isomer,energy
CC1=[O+]C(=O)C(C)([N+](=O)[O-])C1,0
CC1=CC(C)([N+](=O)[O-])C(O)=[O+]1,14
C[C@H]1OC(=O)[C@]2(C)[C@H]1O[N+]2=O,64
C/C(O)=C/C1(C)C(=O)O[N+]1=O,68

isomer,energy
C[C@H]1CO[C@H]2CNC[C@@H]1O2,0
C=C(C)[C@@H]1CNC[C@H](O)O1,14
C[C@@H](CO)[C@@H]1CNC=CO1,25
C[C@@H]1/C=C\NC[C@@H](O)OC1,34
C[C@H]1CO/C=C\NC[C@@H]1O,44
CC(C)[C@@H]1CN[C@@H]2O[C@@H]2O1,48
C=CCOC1CNCCO1,70

isomer,energy
CCCOC#CC[Si](N)(O)O,0
CCCOC#CCO[SiH](N)O,101
CCCOC#CC[SiH](O)ON,319

isomer,energy
C=C(C)C(N)C=C=N,0
C=C=NCC(C)C=N,4
C[C@H]1CN=C=C[C@H]1N,68